Easiest reactions found, calculated (gas phase, no zero-point energy; reactants and products apart; machine-learned potential, ±2 kJ/mol)

product, barrier, reaction energy (kJ/mol)

Reactions of C=C1CCPC1.CCC(=N)CS
CCC(N)(CS)CC1=CPCC1	128	-80  (addition)
N=C(CS)CCCC1CCPC1	400	-84  (addition)

* * *

Reactions of CC(F)=C=C(N)Cl
CC#CC(=N)Cl.F	126	+21  (loss of hydrogen fluoride)
CC(F)=C=C=N.Cl	157	+72  (loss of hydrogen chloride)
CC(F)(Cl)C#CN	167	+11  ([1,3] shift of a group)
CC#CC(N)(F)Cl	205	-9  ([1,3] shift of a group)